Calculated reactions and barriers (gas phase, no zero-point energy; reactants and products apart; closed-shell steps only; from a machine-learned potential, ±2 kJ/mol)

C[CH:1](/C=C/Cl)[N:2]=O → C[C:1](/C=C/Cl)=[NH+:2]/[O-] ([1,2] hydrogen shift): broken C1-H3; formed N2-H3; Ea = 175 kJ/mol, energy change -54 kJ/mol

C[CH:1](N=[O:4])/[CH:2]=[CH:3]/Cl → C[C:1]1=N[O:4][CH:3](Cl)[CH2:2]1 (rearrangement): broken C1-H5; formed C2-H5, C3-O4; Ea = 225 kJ/mol, energy change -143 kJ/mol

C[CH:1](/C=C/Cl)N=[O:2] → C[C:1](/C=C/Cl)=N\[OH:2] ([1,3] hydrogen shift): broken C1-H3; formed O2-H3; Ea = 260 kJ/mol, energy change -82 kJ/mol

C[CH:1](N=[O:4])/[CH:2]=[CH:3]/Cl → C/[CH:1]=N\[OH:4].Cl[C:3]#[CH:2] (fragmentation): broken C1-C2, C3-H5; formed O4-H5; Ea = 283 kJ/mol, energy change +121 kJ/mol

CN/[CH:1]=[C:2](\Cl)CN[SH:3] → CN[C@H:1]1[C@H:2](Cl)CN[S:3]1 (rearrangement): broken S3-H4; formed C1-S3, C2-H4; Ea = 157 kJ/mol, energy change -54 kJ/mol

C=[C:1]1[C:2](=N)[O:3][C:4]1=O → C=[C:1]=[C:4]=O.N=[C:2]=[O:3] (retro-[2+2] cycloaddition): broken C1-C2, O3-C4; Ea = 179 kJ/mol, energy change +105 kJ/mol

OB(O)OCS([CH3:1])=[O:2] → OB(O)OC[S+]([CH2-:1])[OH:2] ([1,3] hydrogen shift): broken C1-H3; formed O2-H3; Ea = 222 kJ/mol, energy change +129 kJ/mol

CS([CH2:1]OB(O)O)=[O:2] → C[S+]([CH-:1]OB(O)O)[OH:2] ([1,3] hydrogen shift): broken C1-H3; formed O2-H3; Ea = 222 kJ/mol, energy change +125 kJ/mol

O=[S:3]([CH2:1][O:2]B(O)O)[CH3:4] → O=[S:3]([CH2:1][CH3:4])[O:2]B(O)O (rearrangement): broken C1-O2, S3-C4; formed C1-C4, O2-S3; Ea = 376 kJ/mol, energy change -45 kJ/mol

C#C[NH:1][C:2]1=C[NH:3]1.ClC1=[C:6]2N[C:5]12[NH2:4] → C#C[N:1]=[C:2]=C[NH2:3].ClC1=[CH:6]N[C:5]1=[NH:4] (exchange): broken N1-H7, C2-N3, N4-H8, C5-C6; formed N3-H8, H7-C6; Ea = -28 kJ/mol, energy change -349 kJ/mol

CC(C)C[PH:2][Cl:3].CC1(S)C[CH2:1]1 → CC(C)C[PH:2][C@H:1]1C[C@]1(C)S.[ClH:3] (exchange): broken C1-H4, P2-Cl3; formed C1-P2, H4-Cl3; Ea = 288 kJ/mol, energy change +38 kJ/mol

C/[C:3](O)=[CH:4]\NO.C=[C:1]=C(S)C=[CH2:2] → C=[C:1]1C(S)=C[CH2:2][C@@:3](C)(O)[C@@H:4]1NO ([4+2] cycloaddition): formed C1-C4, C2-C3; Ea = 85 kJ/mol, energy change -253 kJ/mol

C/[C:3](O)=C\[NH:4]O.C=C[C:2](S)=[C:1]=C → C=C[C@@H:2](S)[C:1](=C)[C@@:3](C)(O)/C=[N:4]/O (addition): broken N4-H5; formed C1-C3, C2-H5; Ea = 98 kJ/mol, energy change -177 kJ/mol

C[BH-:3](CSN)[NH+:2]1C[CH:1]1[SiH3] → C[B:3](CSN)[NH:2]C[CH2:1][SiH3] (rearrangement): broken C1-N2, B3-H4; formed C1-H4; Ea = 235 kJ/mol, energy change -199 kJ/mol

NSC[BH-:4]([NH+:2]1C[CH:1]1[SiH3])[CH3:3] → NSC[BH:4][NH:2]C[CH:1]([SiH3])[CH3:3] (rearrangement): broken C1-N2, C3-B4; formed C1-C3; Ea = 302 kJ/mol, energy change -154 kJ/mol